Calculated reactions, lowest barriers found (gas phase, electronic energies; relative to separate molecules; products apart, ions in contact; closed-shell steps only; ±3 kJ/mol)

C=CON(C)S.ONC/C=C\Br

| product | barrier (kJ/mol) | reaction energy (kJ/mol) |
|---|---|---|
| C[C@@H](ON(C)S)[C@@H](Br)/C=C/NO | 182 | -131 |

* * *

CS(=O)(=O)CS.[CH2-][S+](C)C

| product | barrier (kJ/mol) | reaction energy (kJ/mol) |
|---|---|---|
| CS(=O)([O-])=CS.C[S+](C)C | 37 | 9 |
| [CH2-][S+](C)CS(C)(=O)(O)CS | 318 | 249 |

* * *

C/C=C/C(=C/N)CF

| product | barrier (kJ/mol) | reaction energy (kJ/mol) |
|---|---|---|
| C=C(C=N)/C=C/C.F | 121 | 42 |
| C[C@@H]1C=C(CF)[C@H]1N | 159 | 60 |
| C=C/C=C(\CN)CF | 309 | 30 |
| CC/C=C(/C=N)CF | 407 | 5 |

* * *

C=C(C#N)CP.C[C@@H]1C(N)[C@H]1C

| product | barrier (kJ/mol) | reaction energy (kJ/mol) |
|---|---|---|
| C=C(CP)C(=N)NC1[C@@H](C)[C@@H]1C | 234 | -56 |
| C=C(CP)C(=N)C[C@H]1[C@H](C)[C@H]1N | 414 | -29 |